Isomers, calculated energies in kcal/mol (gas phase, no zero-point energy; best shapes found; machine-learned potential, ±0.7 kcal/mol)

CCPC#C/C(N)=N/CF < CCP1=CC=1/C(N)=N/CF < N/C(=N\CF)C1C#[PH]CC1
0.0, 1.0, 28.1

CC1=C[C@@]2(C)S[C@@]2(C)C1 < CC1=CC(C)(S)C(C)=C1 < C=C1C=C(C)CC1(C)S < C[C@@H]1C=C2CS[C@@]2(C)C1 < C=C(C=C(C)C)C(C)=S
0.0, 2.0, 3.5, 16.0, 18.6

N=CC(S)CN < CNC(N)C=S < N[C@@H]1NC[C@@H]1S < NC1[NH2+]C[C-]1S
0.0, 9.7, 10.3, 60.8

CSCCC(C)(C)N < CCC(N)CCSC < CSCCC(C)CN
0.0, 3.0, 4.5

N[C@@H]1C[C@@H]1OC(=O)C=C=O < O=C=C[C@]1(O)N[C@@H]2C[C@@H]2O1 < CC(C=N)OC(O)=C=C=O < N[C@@H]1C[C@@H]1OC(O)=C=C=O
0.0, 14.1, 14.4, 27.1

N#CCOC(=O)C1CCC(=O)O1 < N#CCOC(=O)/C=C\CC(=O)O < N#CCOC(=O)[C@@H]1C[C@H]1C(=O)O < N#CCOC(=O)/C=C\C=C(O)O < N#CCOC(O)=C=CCC(=O)O
0.0, 4.7, 6.1, 20.5, 46.2